Calculated reactions, lowest barriers found (gas phase, electronic energies; machine-learned potential, ±2 kcal/mol)

O=NC1=C=[NH+][C-]=N1
→ [C-]#[N+]C(=C=N)N=O: ΔE = -40.1 kcal/mol, barrier 12.8 kcal/mol  (ring opening)
→ O=NC1=CN=C=N1: ΔE = -30.1 kcal/mol, barrier 48.8 kcal/mol  ([1,2] hydrogen shift)